Calculated reaction path (gas phase, no zero-point energy; ±2 kJ/mol)

COC/C=C\C=C\CC#N → C=CC/C=C/CC#N.C=O (loss of formaldehyde)

Start (Å)
C 0.665 1.205 1.165
C -0.657 1.365 1.006
C -1.568 0.446 0.321
C -1.534 -0.887 0.409
C 1.518 0.087 0.647
O 2.748 0.573 0.145
C 2.584 1.266 -1.073
C -2.485 -1.782 -0.334
C -1.765 -2.688 -1.234
N -1.170 -3.396 -1.928
H 1.215 1.976 1.692
H -1.107 2.273 1.389
H -2.343 0.904 -0.286
H -0.811 -1.376 1.050
H 0.992 -0.484 -0.125
H 1.781 -0.597 1.454
H 1.959 2.155 -0.953
H 3.573 1.566 -1.405
H 2.128 0.620 -1.830
H -3.064 -2.395 0.358
H -3.187 -1.191 -0.922

Saddle point (Å), 213 kJ/mol above the start
C 0.858 0.764 1.600
C -0.097 1.300 0.710
C -1.058 0.484 -0.074
C -1.431 -0.761 0.219
C 1.654 -0.278 1.168
O 2.648 0.648 -0.203
C 1.894 1.335 -0.999
C -2.412 -1.531 -0.621
C -1.752 -2.625 -1.341
N -1.210 -3.475 -1.907
H 1.250 1.418 2.366
H -0.487 2.282 0.962
H -1.497 0.973 -0.937
H -1.018 -1.265 1.084
H 1.276 -1.014 0.475
H 2.508 -0.583 1.754
H 0.788 1.622 -0.318
H 2.195 2.370 -1.179
H 1.449 0.816 -1.858
H -3.198 -1.964 -0.001
H -2.886 -0.876 -1.350

Product (Å), +26 kJ/mol from the start
C 0.810 1.179 1.881
C 0.249 1.982 0.749
C -0.907 1.321 0.048
C -1.198 0.024 0.118
C 1.977 0.540 1.843
O 2.159 -1.700 -0.756
C 1.551 -2.067 -1.731
C -2.349 -0.589 -0.636
C -1.874 -1.495 -1.685
N -1.462 -2.196 -2.507
H 0.193 1.103 2.769
H -0.088 2.954 1.121
H -1.519 1.960 -0.582
H -0.590 -0.644 0.717
H 2.612 0.567 0.967
H 2.319 -0.038 2.689
H 1.030 2.190 0.013
H 1.485 -1.448 -2.639
H 1.028 -3.032 -1.764
H -2.997 -1.161 0.029
H -2.955 0.189 -1.099

Bond lengths, start to saddle to product (Å; atoms in order): C5-O6 1.41, 1.93, 3.43; C7-H17 1.09, 1.33, 4.63; C2-H17 3.36, 1.39, 1.09


C#C/C=C\C=C/CC → CCC1C=C=CC=C1 (ring closure (ring of 6))

Start (Å)
C -1.224 0.241 0.088
C -0.922 1.004 -0.973
C 0.331 1.010 -1.728
C 1.576 1.114 -1.228
C -0.384 -0.827 0.709
C -1.176 -2.119 0.891
C 1.899 1.272 0.147
C 2.223 1.418 1.302
H -2.213 0.367 0.518
H -1.695 1.660 -1.357
H 0.240 0.985 -2.807
H 2.413 1.117 -1.916
H 0.502 -1.008 0.102
H -0.021 -0.479 1.680
H -1.523 -2.499 -0.070
H -2.050 -1.957 1.521
H -0.564 -2.888 1.358
H 2.493 1.551 2.320

Saddle point (Å), 154 kJ/mol above the start
C -0.556 0.496 0.466
C -0.707 0.692 -0.919
C 0.349 0.705 -1.844
C 1.612 1.181 -1.492
C -0.054 -0.852 0.963
C -1.182 -1.880 0.927
C 1.879 1.381 -0.143
C 1.216 1.307 0.934
H -1.382 0.870 1.067
H -1.661 1.048 -1.291
H 0.108 0.698 -2.899
H 2.240 1.594 -2.269
H 0.775 -1.182 0.339
H 0.319 -0.769 1.986
H -1.532 -2.031 -0.092
H -2.030 -1.553 1.529
H -0.839 -2.837 1.320
H 1.350 1.094 1.975

Product (Å), +45 kJ/mol from the start
C 0.021 0.313 0.403
C -0.111 0.092 -1.109
C 0.662 0.714 -2.017
C 1.537 1.794 -1.507
C -0.296 -0.956 1.202
C -1.760 -1.365 1.146
C 1.932 1.575 -0.252
C 1.443 0.751 0.671
H -0.718 1.075 0.683
H -0.894 -0.576 -1.445
H 0.529 0.543 -3.077
H 1.605 2.738 -2.028
H 0.338 -1.769 0.842
H -0.013 -0.773 2.241
H -2.082 -1.593 0.131
H -2.398 -0.567 1.527
H -1.936 -2.252 1.752
H 2.045 0.217 1.395

Bond lengths, start to saddle to product (Å; atoms in order): C1-C8 3.84, 2.00, 1.51